Loss of acetone, calculated reaction energy (electronic energies, gas phase; products apart; closed-shell steps only; from a machine-learned potential, ±3 kJ/mol)

(reaction energy; kJ/mol)
- C=C(C)OC(O)C(C)=O → CC(=O)C=O.CC(C)=O: +18
- CC(C)(O)/C(Cl)=C/SP → CC(C)=O.PS/C=C\Cl: +54
- CC(=C=NC=S)C(C)(C)O → CC#CNC=S.CC(C)=O: +56
- CC(=C=NC=S)C(C)(C)O → CC(C)=O.CC=C=NC=S: +55